Calculated reactions, lowest barriers found (gas phase, electronic energies; products apart; from a machine-learned potential, ±0.6 kcal/mol)

# FC1(F)SC2=CCC21

| product | reaction energy (kcal/mol) | barrier (kcal/mol) |
|---|---|---|
| C=CC1=CC(F)(F)S1 | -29 | 25 |
| FC(F)=CCC=C=S | -22 | 30 |
| FC1(F)C2CC3[C-]2[S+]31 | 28 | 35 |

# C/C=C(\C)N(CC)CN

| product | reaction energy (kcal/mol) | barrier (kcal/mol) |
|---|---|---|
| C=N.CC/N=C(\C)CC | 14 | 45 |
| C=N.CC/N=C(/C)CC | 14 | 55 |
| C=C.CC/C(C)=N/CN | 16 | 57 |
| C/C=C(\C)NCC.C=N | 17 | 59 |
| CCN1CN[C@H](C)[C@H]1C | -9 | 101 |

# C[C@H]1C[SiH2][C@H](Br)O1

| product | reaction energy (kcal/mol) | barrier (kcal/mol) |
|---|---|---|
| C[C@H]1C[Si@H](Br)CO1 | -32 | 28 |
| C=CC.O=C[SiH2]Br | 8 | 30 |
| CC(Br)C[SiH2]C=O | 7 | 56 |
| BrC1O[SiH2]1.C=CC | 34 | 58 |